Computed barriers for different R in [R]CC(N)(O)c1cccs1 (loss of ammonia) (gas phase, no zero-point energy; products apart; lowest routes found; from a machine-learned potential, ±0.04 eV)

R = dihydroxyboryl: NC(O)(CB(O)O)c1cccs1 → N.O=C(CB(O)O)c1cccs1

R,barrier / eV,reaction energy / eV
cyclopropyl,1.73,+0.19
fluoromethyl,1.62,+0.27
dihydroxyboryl,1.69,+0.22
H,1.70,+0.13
acetyl,1.68,+0.29
oxiranyl,1.80,+0.24